Calculated reaction path (gas phase, electronic energies; ±3 kJ/mol)

C[C@@H](OC(N)=O)[C@](C)(N)C=O → C/C(N)=C/O.C=COC(N)=O

Start (Å)
C -0.211 1.093 1.776
C 0.138 0.588 0.393
O 1.003 -0.554 0.563
C 2.191 -0.514 -0.082
N 2.846 -1.696 0.092
O 2.598 0.411 -0.740
C -1.077 0.164 -0.472
C -0.598 -0.360 -1.822
N -2.006 1.258 -0.677
C -1.805 -0.949 0.259
O -2.815 -0.779 0.897
H -0.725 0.330 2.359
H -0.854 1.969 1.714
H 0.700 1.375 2.297
H 0.688 1.343 -0.167
H 3.816 -1.698 -0.161
H 2.545 -2.301 0.832
H 0.046 -1.231 -1.709
H -1.460 -0.629 -2.431
H -0.035 0.414 -2.343
H -2.592 1.381 0.140
H -1.520 2.124 -0.871
H -1.333 -1.943 0.195

Saddle point (Å), 223 kJ/mol above the start
C -0.384 0.918 2.025
C 0.375 0.611 0.889
O 1.280 -0.420 1.012
C 2.216 -0.530 0.025
N 2.912 -1.678 0.196
O 2.375 0.268 -0.863
C -1.346 0.094 -0.854
C -0.554 -0.205 -2.081
N -2.070 1.263 -0.854
C -1.565 -0.833 0.141
O -2.283 -0.549 1.185
H -1.484 0.232 1.809
H -0.707 1.949 2.101
H -0.036 0.479 2.952
H 0.579 1.292 0.077
H 3.748 -1.788 -0.345
H 2.806 -2.191 1.049
H -0.020 -1.146 -1.973
H -1.221 -0.275 -2.941
H 0.182 0.574 -2.280
H -2.551 1.461 0.009
H -1.666 2.058 -1.319
H -1.042 -1.787 0.082

Product (Å), 108 kJ/mol from the start
C -0.093 1.078 2.990
C 0.434 1.126 1.772
O 1.357 0.186 1.386
C 1.829 0.293 0.108
N 2.609 -0.775 -0.164
O 1.575 1.196 -0.647
C -1.187 -0.409 -1.239
C -0.332 -1.178 -2.190
N -1.669 0.814 -1.714
C -1.539 -0.893 -0.043
O -2.401 -0.176 0.772
H -1.960 -0.026 1.613
H -0.806 1.831 3.282
H 0.194 0.317 3.700
H 0.198 1.862 1.018
H 3.140 -0.758 -1.011
H 2.852 -1.413 0.568
H 0.034 -2.094 -1.729
H -0.893 -1.434 -3.089
H 0.528 -0.576 -2.490
H -2.132 1.341 -0.988
H -0.952 1.364 -2.161
H -1.245 -1.880 0.288

Changing bonds at start, saddle and product (Å; atoms numbered as listed): C1-H12 1.09, 1.31, 2.57; C2-C7 1.55, 2.50, 3.75; O11-H12 2.78, 1.28, 0.96


C=C(S)[C@H](O)[C@H](O)C(=C)C → CC1(C)CC(=S)[C@H](O)[C@@H]1O

Start (Å)
C 2.313 0.324 -0.103
C 1.217 -0.435 -0.022
C 0.992 -1.409 1.094
C 0.169 -0.332 -1.099
O -0.017 -1.623 -1.702
C -1.224 0.116 -0.612
O -1.871 -0.943 0.057
C -1.188 1.322 0.283
C -1.706 1.337 1.510
S -0.579 2.828 -0.437
H 3.082 0.281 0.655
H 2.473 1.000 -0.933
H 0.117 -1.133 1.678
H 0.810 -2.406 0.694
H 1.861 -1.447 1.747
H 0.510 0.384 -1.848
H 0.130 -1.546 -2.644
H -1.790 0.392 -1.513
H -1.697 -1.727 -0.473
H -2.168 0.449 1.913
H -1.676 2.237 2.106
H 0.707 2.461 -0.510

Saddle point (Å), 149 kJ/mol above the start
C 1.845 0.791 -0.045
C 0.889 -0.250 0.041
C 0.922 -1.333 1.065
C -0.044 -0.361 -1.141
O -0.235 -1.729 -1.495
C -1.414 0.290 -0.765
O -2.237 -0.677 -0.159
C -1.066 1.380 0.218
C -0.978 1.040 1.525
S -0.342 2.803 -0.395
H 2.557 0.859 0.772
H 2.302 0.911 -1.026
H -0.067 -1.734 1.273
H 1.530 -2.154 0.674
H 1.380 -0.980 1.986
H 0.381 0.195 -1.976
H -0.223 -1.799 -2.451
H -1.883 0.707 -1.662
H -2.060 -1.507 -0.617
H -1.382 0.103 1.880
H -0.581 1.749 2.238
H 1.168 1.825 -0.101

Product (Å), -80 kJ/mol from the start
C 2.022 0.382 0.223
C 0.568 -0.055 0.356
C 0.497 -1.357 1.148
C -0.062 -0.187 -1.061
O -0.121 -1.545 -1.473
C -1.457 0.440 -0.969
O -2.343 -0.457 -0.330
C -1.184 1.591 -0.032
C -0.280 1.052 1.041
S -1.652 3.119 -0.260
H 2.491 0.469 1.204
H 2.587 -0.347 -0.359
H -0.528 -1.708 1.247
H 1.085 -2.139 0.671
H 0.897 -1.186 2.148
H 0.535 0.395 -1.768
H -0.159 -1.570 -2.431
H -1.854 0.775 -1.929
H -2.078 -1.339 -0.619
H -0.914 0.610 1.814
H 0.317 1.840 1.495
H 2.095 1.349 -0.276

Bond lengths, start to saddle to product (Å; atoms in order): S10-H22 1.34, 1.82, 4.14; C1-H22 2.70, 1.24, 1.09; C2-C9 3.75, 2.71, 1.55


C=C1N=C(C)CC1N → C=C1CC(N)C(=C)N1 ([1,3] hydrogen shift)

Start (Å)
C -1.908 0.944 -1.486
C -0.899 0.334 -0.864
N 0.459 0.548 -1.200
C 1.191 0.026 -0.283
C 2.677 0.095 -0.313
C 0.429 -0.608 0.855
C -1.007 -0.635 0.300
N -2.113 -0.308 1.184
H -1.712 1.620 -2.304
H -2.924 0.768 -1.167
H 3.103 -0.909 -0.317
H 3.011 0.635 -1.195
H 3.046 0.597 0.583
H 0.818 -1.590 1.125
H 0.498 0.029 1.743
H -1.202 -1.632 -0.102
H -1.990 0.620 1.569
H -2.162 -0.958 1.956

Saddle point (Å), 301 kJ/mol above the start
C -1.705 0.825 -1.582
C -0.752 0.323 -0.800
N 0.633 0.573 -0.925
C 1.329 -0.016 0.032
C 2.694 -0.050 -0.382
C 0.438 -0.434 1.159
C -0.924 -0.569 0.422
N -2.144 -0.280 1.144
H -1.455 1.449 -2.427
H -2.740 0.602 -1.372
H 2.861 -0.778 -1.172
H 1.818 0.771 -1.409
H 3.496 -0.014 0.345
H 0.757 -1.346 1.657
H 0.385 0.368 1.900
H -0.996 -1.598 0.062
H -2.126 0.663 1.511
H -2.262 -0.915 1.923

Product (Å), 21 kJ/mol from the start
C -1.737 0.806 -1.554
C -0.737 0.292 -0.836
N 0.624 0.418 -1.076
C 1.427 -0.084 -0.062
C 2.748 -0.282 -0.117
C 0.498 -0.343 1.093
C -0.864 -0.560 0.409
N -2.069 -0.272 1.158
H -1.557 1.409 -2.432
H -2.751 0.605 -1.250
H 3.319 -0.056 -1.006
H 0.993 0.738 -1.952
H 3.270 -0.665 0.745
H 0.818 -1.177 1.712
H 0.439 0.555 1.714
H -0.921 -1.603 0.082
H -2.047 0.680 1.502
H -2.145 -0.886 1.956

Changing bonds at start, saddle and product (Å; atoms numbered as listed): C5-H12 1.09, 1.58, 2.74; N3-H12 2.55, 1.29, 1.00